Reactions found by calculation (gas phase, electronic energies; relative to separate molecules; closed-shell steps only; ±0.03 eV)

CO[OH:3].O/[CH:2]=[CH:1]\Br>>CO[O:3][CH:2](O)[CH2:1]Br
broken O3–H4; formed C1–H4, C2–O3
Ea = 1.77 eV, ΔE = -0.97 eV

CO[OH:3].O/[CH:2]=[CH:1]\Br>>CO[O:3][CH:1](Br)[CH2:2]O
broken O3–H4; formed C1–O3, C2–H4
Ea = 2.37 eV, ΔE = -0.75 eV

---

CO[CH:4]=[CH2:3].CS/[CH:1]=C\[OH:2]>>CO[C@@H:4]([C@H:1](C=[O:2])SC)[CH3:3]
broken O2–H5; formed C1–C4, H5–C3
Ea = 1.36 eV, ΔE = -1.20 eV

CO[CH:4]=[CH2:3].CS/[CH:1]=C\[OH:2]>>CO[CH2:4][CH2:3][CH:1](C=[O:2])SC
broken O2–H5; formed C1–C3, H5–C4
Ea = 1.76 eV, ΔE = -1.08 eV

---

CO[CH:4]=[CH2:3].NC(/C=[CH:1]\O)=[O:2]>>CO[C@H:4]1[O:2]C(N)=C[C@@H:1](O)[CH2:3]1
formed C1–C3, O2–C4
Ea = 1.57 eV, ΔE = -0.19 eV